Computed reactant, transition state and product (gas phase, electronic energies; ±2 kJ/mol)

CC1(C)OC1(C)S → CC(=S)C(C)(C)O

17
reactant, positions in Å
C -1.705 -0.312 -0.281
C -0.211 -0.481 -0.182
C 0.206 -1.858 0.247
O 0.533 0.079 -1.297
C 0.676 0.688 -0.025
C 0.169 2.097 0.125
S 2.317 0.575 0.729
H -2.155 -0.298 0.712
H -1.973 0.598 -0.807
H -2.129 -1.154 -0.829
H -0.283 -2.114 1.186
H -0.111 -2.579 -0.507
H 1.277 -1.944 0.386
H -0.855 2.192 -0.219
H 0.799 2.767 -0.458
H 0.219 2.403 1.170
H 2.744 -0.446 -0.018

17
transition state, 140 kJ/mol above the reactant
C -1.568 -0.356 -0.429
C -0.106 -0.491 -0.098
C 0.257 -1.839 0.451
O 0.723 -0.016 -1.241
C 0.694 0.719 0.183
C 0.118 2.096 0.218
S 2.388 0.488 0.636
H -2.146 -0.284 0.492
H -1.767 0.515 -1.044
H -1.899 -1.240 -0.970
H -0.377 -2.046 1.314
H 0.060 -2.600 -0.304
H 1.296 -1.883 0.761
H -0.884 2.155 -0.196
H 0.779 2.777 -0.311
H 0.085 2.407 1.262
H 1.868 -0.191 -0.794

17
product, -51 kJ/mol relative to the reactant
C -1.492 -0.334 -0.254
C 0.028 -0.413 -0.220
C 0.476 -1.792 0.221
O 0.456 -0.169 -1.564
C 0.575 0.724 0.653
C 0.193 2.108 0.215
S 1.490 0.473 1.970
H -1.899 -0.437 0.750
H -1.822 0.611 -0.679
H -1.874 -1.142 -0.876
H 0.121 -2.021 1.222
H 0.076 -2.523 -0.479
H 1.563 -1.864 0.235
H -0.818 2.325 0.570
H 0.185 2.184 -0.870
H 0.865 2.842 0.648
H 1.397 -0.359 -1.610

Changing bonds at start, saddle and product (Å; atoms numbered as listed): O4–C5 1.42, 1.60, 2.39; S7–H17 1.33, 1.67, 3.68; O4–H17 2.61, 1.24, 0.96